Calculated reactions (gas phase, no zero-point energy; relative to separate molecules; products apart, ions in contact; closed-shell steps only)

C[CH:1](C1=CS1)[NH:2][O:3]C#[N:4] → C(=[O:3])=[NH:4].C[C:1](C1=CS1)=[NH:2] (loss of isocyanic acid): broken C1-H5, N2-O3; formed N4-H5; barrier 22.0 ± 0.6 kcal/mol; energy change -52.8 ± 0.6 kcal/mol

CC(NOC#N)[C:1]1=[CH:2][S:3]1 → CC(NOC#N)[CH:1]=[C:2]=[S:3] (rearrangement): broken C1-S3, C2-H4; formed C1-H4; barrier 37.5 ± 2.1 kcal/mol; energy change -28.1 ± 0.6 kcal/mol

C[CH:1](NOC#N)[C:2]1=C[S:3]1 → C[C:1](NOC#N)=[C:2]=C[SH:3] (rearrangement): broken C1-H4, C2-S3; formed S3-H4; barrier 39.8 ± 0.7 kcal/mol; energy change -16.5 ± 0.6 kcal/mol

C#C[CH:1]([OH:2])[O:3]C(F)=[O:4] → C#C[CH:1]=[O:2].FC(=[O:3])[OH:4] (fragmentation): broken C1-O3, O2-H5; formed O4-H5; barrier 19.1 ± 0.6 kcal/mol; energy change 10.0 ± 0.6 kcal/mol

O[CH:2](C#[CH:1])[O:3]C(F)=[O:4] → O[CH:2]=C=[CH:1][O:4]C(F)=[O:3] ([3,3] sigmatropic shift): broken C2-O3; formed C1-O4; barrier 36.6 ± 0.6 kcal/mol; energy change 3.2 ± 0.6 kcal/mol

O=[C:4]([O:3][CH:2](O)C#[CH:1])[F:5] → O=[C:4]=[O:3].O[CH:2]=C=[CH:1][F:5] (loss of carbon dioxide): broken C2-O3, C4-F5; formed C1-F5; barrier 51.6 ± 0.6 kcal/mol; energy change -5.3 ± 0.6 kcal/mol

O[CH:3]([C:2]#[CH:1])[O:4]C(F)=[O:5] → O[CH:3]1[CH:1]=[C:2]1[O:5]C(F)=[O:4] (rearrangement): broken C3-O4; formed C1-C3, C2-O5; barrier 58.3 ± 0.6 kcal/mol; energy change 22.4 ± 0.6 kcal/mol

FC(F)(F)[CH:2](C[O-:1])[Br:3] → FC(F)(F)[CH:2]1C[O:1]1.[Br-:3] (loss of bromide): broken C2-Br3; formed O1-C2; barrier 3.3 ± 0.6 kcal/mol; energy change -24.1 ± 0.6 kcal/mol

FC(F)(F)[CH:2](Br)C[O-:1] → FC(F)(F)[C-:2](Br)C[OH:1] ([1,3] hydrogen shift): broken C2-H3; formed O1-H3; barrier 26.0 ± 0.6 kcal/mol; energy change 2.3 ± 0.6 kcal/mol

F[C:2](F)(C(Br)C[O-:1])[F:3] → F[C:2]1(F)C(Br)C[O:1]1.[F-:3] (loss of fluoride): broken C2-F3; formed O1-C2; barrier 34.3 ± 0.6 kcal/mol; energy change 0.3 ± 0.6 kcal/mol

FC(F)(F)[CH:3]([CH2:2][O-:1])[Br:4] → FC(F)(F)[CH:3]=[CH2:2].[O-:1][Br:4] (fragmentation): broken O1-C2, C3-Br4; formed O1-Br4; barrier 39.7 ± 2.1 kcal/mol; energy change 27.9 ± 0.6 kcal/mol

C[N:1]1[CH2:2][C:3](=C=C=N)[O:4]1 → C[N:1]=[CH2:2].N=C=C=[C:3]=[O:4] (retro-[2+2] cycloaddition): broken N1-O4, C2-C3; barrier 24.1 ± 2.1 kcal/mol; energy change -39.8 ± 0.6 kcal/mol

CN1CC(=[C:1]=C=[NH:2])O1 → CN1C/C(=[CH:1]\C#[N:2])O1 (rearrangement): broken N2-H3; formed C1-H3; barrier 68.9 ± 0.6 kcal/mol; energy change -36.4 ± 0.6 kcal/mol

CC[C@H:1]1[CH2:2][C@:3]1(C)CN → CC/[C:1]([CH3:2])=[C:3](\C)CN (rearrangement): broken C1-H4, C2-C3; formed C2-H4; barrier 74.1 ± 0.6 kcal/mol; energy change -5.8 ± 0.6 kcal/mol

C[C@@]1(CN)[C@@H:2]([CH2:1]C)[CH2:3]1 → CC(CN)(/[CH:2]=[CH:1]/C)[CH3:3] (rearrangement): broken C1-H4, C2-C3; formed C3-H4; barrier 77.2 ± 2.1 kcal/mol; energy change -7.5 ± 0.6 kcal/mol

CC[C@H:1]1C[C@:2]1(C)[CH2:3]N → CC[CH2:1]C/[C:2](C)=[CH:3]\N (rearrangement): broken C1-C2, C3-H4; formed C1-H4; barrier 78.4 ± 2.1 kcal/mol; energy change -9.9 ± 0.6 kcal/mol

CC[C@H]1C[C@:1]1(C)[CH2:2][NH2:3] → CC[C@H]1C[C@H:1]1C.[CH2:2]=[NH:3] (fragmentation): broken C1-C2, N3-H4; formed C1-H4; barrier 102.8 ± 0.6 kcal/mol; energy change 24.2 ± 0.6 kcal/mol

C[C@]1(Cl)C[CH:1]=C[NH:2][C@H]1[CH:3]=[O:4] → C[C@]1(Cl)C[C@@H:1]2C=[N:2][C@H]1[C@H:3]2[OH:4] (rearrangement): broken N2-H5; formed C1-C3, O4-H5; barrier 53.9 ± 0.7 kcal/mol; energy change 0.6 ± 0.7 kcal/mol

C[C@@:1]1([Cl:2])[C@H](C=O)NC=C[CH2:3]1 → C[C:1]1=[CH:3]C=CNC1C=O.[ClH:2] (loss of hydrogen chloride): broken C1-Cl2, C3-H4; formed Cl2-H4; barrier 53.9 ± 0.7 kcal/mol; energy change 15.2 ± 0.7 kcal/mol

O=C[C@@H]1NC=CC[C@:2]1([CH3:1])[Cl:3] → O=CC1NC=CC[C:2]1=[CH2:1].[ClH:3] (loss of hydrogen chloride): broken C1-H4, C2-Cl3; formed Cl3-H4; barrier 54.9 ± 0.7 kcal/mol; energy change 21.8 ± 0.7 kcal/mol

C[C@@]1(Cl)[C@H]([CH:3]=[O:4])N[CH:2]=C[CH2:1]1 → C[C@@]1(Cl)[C@H]2N[C@@H:2](C=[CH:1]1)[O:4][CH2:3]2 (rearrangement): broken C1-H5; formed C2-O4, C3-H5; barrier 55.9 ± 0.7 kcal/mol; energy change 4.2 ± 0.7 kcal/mol

C[C@]1(Cl)C[CH:1]=C[NH:2][C@H]1C=O → C[C@]1(Cl)C[CH2:1]C=[N:2][C@H]1C=O (rearrangement): broken N2-H3; formed C1-H3; barrier 70.5 ± 0.7 kcal/mol; energy change -1.5 ± 0.7 kcal/mol

C[C@]1(Cl)C[CH:1]=C[NH:2][C@H:3]1[CH:4]=O → CC(Cl)(C[CH2:1]C=[NH:2])[CH:3]=[C:4]=O (rearrangement): broken N2-C3, C4-H5; formed C1-H5; barrier 72.0 ± 2.1 kcal/mol; energy change 14.9 ± 0.7 kcal/mol

F/[CH:3]=[CH:2]\NCC[NH2:1] → F[CH2:3][CH:2]1NCC[NH:1]1 (rearrangement): broken N1-H4; formed N1-C2, C3-H4; barrier 60.2 ± 0.5 kcal/mol; energy change -10.4 ± 0.5 kcal/mol

N[CH2:1][CH2:2][NH:3]/C=[CH:4]\F → F[CH2:4]C=[NH:3].N[CH:1]=[CH2:2] (fragmentation): broken C1-H5, C2-N3; formed C4-H5; barrier 61.0 ± 0.5 kcal/mol; energy change 12.7 ± 0.5 kcal/mol

F/C=C\N[CH2:3][CH2:2][NH2:1] → F/C=C\N[CH:3]=[CH2:2].[NH3:1] (loss of ammonia): broken N1-C2, C3-H4; formed N1-H4; barrier 72.1 ± 0.5 kcal/mol; energy change 10.2 ± 0.5 kcal/mol

F/C=C\NC[CH2:2][NH2:1] → F/C=C\NC[CH:2]=[NH:1].[H:3][H:4] (loss of hydrogen): broken N1-H3, C2-H4; formed H3-H4; barrier 108.7 ± 0.5 kcal/mol; energy change 31.5 ± 0.5 kcal/mol

N=CC[C@H:1]1C[NH:2]C[C@@H]1N → N=CC[C-:1]1C[NH2+:2]CC1N (hydrogen shift): broken C1-H3; formed N2-H3; barrier 69.8 ± 0.6 kcal/mol; energy change 62.2 ± 0.6 kcal/mol

N=CC[C@H]1CN[CH2:1][C@@H:2]1[NH2:3] → N=CCC(CN[CH3:1])[CH:2]=[NH:3] (rearrangement): broken C1-C2, N3-H4; formed C1-H4; barrier 97.7 ± 0.6 kcal/mol; energy change 12.3 ± 0.6 kcal/mol

N=CC[C@H:1]1CNC[C@@H:2]1[NH2:3] → N=CC[CH2:1]CNC[CH:2]=[NH:3] (rearrangement): broken C1-C2, N3-H4; formed C1-H4; barrier 97.8 ± 0.6 kcal/mol; energy change 12.3 ± 0.6 kcal/mol

N=CC[C@H]1C[NH:1][CH2:2][C@@H:3]1N → N=CCC(C[N:1]=[CH2:2])[CH2:3]N (rearrangement): broken N1-H4, C2-C3; formed C3-H4; barrier 105.9 ± 0.7 kcal/mol; energy change 12.5 ± 0.6 kcal/mol

N[C@H]1CNC[C@@H]1[CH2:3][CH:2]=[NH:1] → N[C@H]1CNC[C@@H]1[CH3:3].[N:1]#[CH:2] (loss of hydrogen cyanide): broken N1-H4, C2-C3; formed C3-H4; barrier 109.0 ± 2.1 kcal/mol; energy change 8.3 ± 0.6 kcal/mol

CC1(C)CCC[NH:1][CH:2]1[F:3] → CC1(C)CCC[N:1]=[CH:2]1.[FH:3] (loss of hydrogen fluoride): broken N1-H4, C2-F3; formed F3-H4; barrier 38.6 ± 0.6 kcal/mol; energy change 15.7 ± 0.6 kcal/mol

CC1(C)C[CH2:1][CH2:2][NH:3]C1F → CC(C)(C[CH:1]=[CH2:2])C(F)[NH2:3] (rearrangement): broken C1-H4, C2-N3; formed N3-H4; barrier 83.3 ± 0.6 kcal/mol; energy change 15.9 ± 0.6 kcal/mol

C[C:1]1(C)CCC[NH:2][CH:3]1F → C[CH:1](C)CCC/[N:2]=[CH:3]\F (rearrangement): broken C1-C3, N2-H4; formed C1-H4; barrier 110.1 ± 0.6 kcal/mol; energy change 18.9 ± 0.6 kcal/mol

CC1(C)C[CH2:1][CH2:2][NH:3]C1F → CC(C)(C[CH3:1])C(F)[N:3]=[CH2:2] (rearrangement): broken C1-C2, N3-H4; formed C1-H4; barrier 113.3 ± 0.7 kcal/mol; energy change 19.9 ± 0.6 kcal/mol

C[C:1]1(C)CCC[NH:2][CH:3]1F → C[CH:1](C)CCC/[N:2]=[CH:3]/F (rearrangement): broken C1-C3, N2-H4; formed C1-H4; barrier 115.9 ± 0.6 kcal/mol; energy change 19.3 ± 0.6 kcal/mol

C1[C@H]2C[C@@H]1/C(=[C:2](\[CH3:1])[OH:3])O2 → C1[C@H]2C[C@@H]1C(=[C:2]=[O:3])O2.[CH4:1] (loss of methane): broken C1-C2, O3-H4; formed C1-H4; barrier 101.7 ± 0.4 kcal/mol; energy change 31.3 ± 0.4 kcal/mol

O=CN=[C:4]=[C:3]=O.ON[C:2](CS)=[CH2:1] → O=C/N=[C:4]1/[CH2:1][C:2](CS)(NO)[C:3]1=O ([2+2] cycloaddition): formed C1-C4, C2-C3; barrier 1.6 ± 0.9 kcal/mol; energy change -50.1 ± 0.8 kcal/mol

C=C(CC)[CH:1](P)[CH2:2][NH2:3] → C=C(CC)[CH2:1]P.[CH2:2]=[NH:3] (fragmentation): broken C1-C2, N3-H4; formed C1-H4; barrier 96.9 ± 0.6 kcal/mol; energy change 22.2 ± 0.6 kcal/mol